Calculated relative energies of isomers, kJ/mol (gas phase, electronic energies; best shapes found; ±2 kJ/mol)

C[C@@H](/C(Cl)=C/CS)[Si@@H](S)Br < C[C@@]1(Br)[SiH2]S[C@@H](CS)[C@@H]1Cl < C[C@@]1(Br)[SiH2]S[C@H](CS)[C@H]1Cl < C[C@@](Br)([SiH2]S)[C@@H](Cl)[C@@H]1CS1 < CC(Br)([SiH2]S)/C(Cl)=C/CS
0, 92, 95, 148, 153

CSC(=O)N1NCOC1=O < CO/C(S)=N/C(=O)OC=N < COC1=NC(=O)OCNS1 < COC(=S)N(C=O)NC=O < COC(=S)N1NCOC1=O < COC(=S)OC1=NNCO1
0, 9, 38, 60, 66, 164

C=C(OC)C(C)N < C/C=C(\CN)OC < CCC1(OC)CN1
0, 14, 57

C/C(=C\NP)C(C)O < C[C@@H](O)[C@@H](C)/C=N/P < C[C@@H]1O[C@]1(C)CNP < C[C@H](/C=[NH+]\[PH-])[C@@H](C)O
0, 1, 52, 67

CC(=O)C(F)NC=O < CC(=O)NC(F)C=O < CC(=O)O[C@@H]1N[C@H]1F < C=C(O)O[C@@H]1N[C@H]1F
0, 8, 110, 215

CC1=NCCC1(C)S < CC1=[N+]([S-])CCC1C < CC1=C(C)N(S)CC1 < C/C(=N\S)C1(C)CC1 < C[C@@H]1[C@@H]2CN(S)[C@]12C
0, 36, 66, 123, 220